Calculated reaction energies (gas phase, electronic energies; products apart; closed-shell steps only; machine-learned potential)

reaction, reaction energy (kcal/mol)
C=CC1=NC(CC)C(Cl)=C1>>C=CC1=CC(Cl)C(CC)=N1  +2.1 ± 0.7
C=CC1=NC(CC)C(Cl)=C1>>C=Cc1cc(Cl)c(CC)[nH]1  -12.5 ± 0.7
C=CC1=NC(CC)C(Cl)=C1>>C=CC1=CC(Cl)(CC)C=N1  +5.3 ± 0.7
C=CC1=NC(CC)C(Cl)=C1>>C=C.C=CC1C=C(Cl)C=N1  +36.6 ± 0.7
C=CC1=NC(CC)C(Cl)=C1>>C=C.C=CC1=NC=C(Cl)C1  +30.7 ± 0.7
C=C1CCOC1(CO)ON>>C=C1CCOC1ON.C=O  +23.4 ± 0.7
COC/C(F)=C\O>>C=C(F)C=O.CO  +6.4 ± 0.5
COC/C(F)=C\O>>C=C(F)CO.C=O  +10.2 ± 0.5
BCOc1ccccc1>>B1COC2=CC=CCC12  +6.2 ± 0.7
BCOc1ccccc1>>CBC1C=CC=CC1=O  -8.9 ± 0.7
BCOc1ccccc1>>[BH2-]=C[OH+]c1ccccc1  +48.4 ± 0.6
BCOc1ccccc1>>BCOC1=C=CC=CC1  +78.2 ± 0.7
CC(C)(C)C(O)SCS>>CC(C)(C)C=O.SCS  +15.1 ± 0.6
CC(C)(C)C(O)SCS>>CC(C)C.O=CSCS  +9.6 ± 0.6
CC#CC(C[SiH3])N=O>>CC(=C=CC[SiH3])N=O  -4.1 ± 0.6
CC#CC(C[SiH3])N=O>>CC#CC1C[SiH2]ON1  -44.0 ± 0.6
CC#CC(C[SiH3])N=O>>C/C=C1\C2C[SiH2]ON12  -38.1 ± 0.6
CC#CC(C[SiH3])N=O>>C=C=C1C(C[SiH3])N1O  +19.3 ± 0.6
CCCC(=C=O)CCl>>C=C(CCC)C(=O)Cl  -12.7 ± 0.6
CCCC(=C=O)CCl>>O=C1CCCC1CCl  -22.7 ± 0.6
CCCC(=C=O)CCl>>O=CC1(CCl)CCC1  +3.2 ± 0.6
CCCC(=C=O)CCl>>CC/C=C(/C=O)CCl  -4.2 ± 0.6
CCCC(=C=O)CCl>>OC1=C(CCl)CCC1  -12.3 ± 0.6
CCCC(=C=O)CCl>>C=CC.OC#CCCl  +56.5 ± 0.6
CCCC(=C=O)CCl>>CCC[C@@H]1C(=O)[C@@H]1Cl  +23.0 ± 0.6
CC(C)(F)C(C)(O)C(=O)O>>CC(C)(F)C1(C)OC1(O)O  +28.5 ± 0.7
CC(C)(F)C(C)(O)C(=O)O>>CC(=O)C(=O)C(C)(C)F.O  +26.1 ± 0.7
CC(C)(F)C(C)(O)C(=O)O>>CC(O)C(C)(C)F.O=C=O  -6.1 ± 0.7
CC(C)(F)C(C)(O)C(=O)O>>CC(=O)C(=O)O.CC(C)F  +16.0 ± 0.7
COC1=NCC=C1C>>COC1=C(C)CC=N1  +11.3 ± 0.6
COC1=NCC=C1C>>COc1[nH]ccc1C  +3.2 ± 0.6
CC(C)S[S+]1[BH2-]C1C(=O)F>>CC(C)SSBCC(=O)F  -24.6 ± 0.7
CC(C)S[S+]1[BH2-]C1C(=O)F>>CC(C)S[S+]1[BH2-]C1=C=O.F  +32.8 ± 0.7
CC(C)S[S+]1[BH2-]C1C(=O)F>>CC(C)SBC(S)C(=O)F  -20.3 ± 0.7
CC(C)S[S+]1[BH2-]C1C(=O)F>>CC(C)S[S+]1[BH2-]/C1=C(\O)F  +28.2 ± 0.7
CSC(C)(O)C/C=C/F>>CC(=O)C/C=C/F.CS  +12.5 ± 0.6
CSC(C)(O)C/C=C/F>>C=CCF.CSC(C)=O  +5.5 ± 0.6
CSC(C)(O)C/C=C/F>>C=C(O)SC.C=CCF  +27.5 ± 0.6
CSC(C)(O)C/C=C/F>>CS[C@@]1(C)CC[C@@H](F)O1  -18.6 ± 0.6
O=CC(Cc1ccco1)N=O>>N=O.O=C/C=C/c1ccco1  +17.6 ± 2.1
O=CC(Cc1ccco1)N=O>>O=C/C(Cc1ccco1)=N\O  -17.3 ± 0.8
O=CC(Cc1ccco1)N=O>>N=O.O=C=CCc1ccco1  +25.2 ± 0.8
O=CC(Cc1ccco1)N=O>>O=C[C@@]1(N=O)C[C@@]12C=CCO2  +23.9 ± 0.8
O=CC(Cc1ccco1)N=O>>O=CC(C=C=C/C=C\O)N=O  +37.6 ± 0.8